Computed barriers and reaction energies (gas phase, no zero-point energy; ±9 kJ/mol)

N[N:1]1CCC=[C:2]=[C:3]1N=O>>N[N:1]1CCC=[C:2]1[C:3]#[N+][O-]
broken N1-C3; formed N1-C2
reaction energy -175 kJ/mol; Ea = 166 kJ/mol

O=N[C:4]1=C=[CH:3]CC[N:2]1[NH2:1]>>O=N[C:4]#C[CH2:3]CC[N:2]=[NH:1]
broken N1-H5, N2-C4; formed C3-H5
reaction energy -5 kJ/mol; Ea = 174 kJ/mol

C1=C(N=[O:3])N([NH2:1])CC[CH:2]=1>>C1#[C:2]CCN([NH2:1])/C1=N\[OH:3]
broken N1-H4, C2-H5; formed N1-H5, O3-H4
reaction energy +7 kJ/mol; Ea = 225 kJ/mol